Computed reactions and their energies (gas phase, electronic energies; reactants and products apart; closed-shell steps only; ±0.02 eV)

reactant: O/C=C/[C:2](CS)([NH2:1])[OH:3]
product: O/C=C/[C:2](CS)=[O:3].[NH3:1]
bonds: broken N1–C2, O3–H4; formed N1–H4
reaction energy: 0.20 eV

reactant: N[C:1](O)(/C=[CH:2]/O)[CH2:3][SH:4]
product: N/[C:1](O)=C/[CH2:2]O.[CH2:3]=[S:4]
bonds: broken C1–C3, S4–H5; formed C2–H5
reaction energy: 1.09 eV

reactant: O/C=C/[C:2](CS)([NH2:1])[OH:3]
product: O/C=C/[C:2](CS)=[NH:1].[OH2:3]
bonds: broken N1–H4, C2–O3; formed O3–H4
reaction energy: 0.43 eV

reactant: NC(O)(CS)/[CH:1]=C/[OH:2]
product: NC(O)(CS)[CH2:1]C=[O:2]
bonds: broken O2–H3; formed C1–H3
reaction energy: -0.35 eV

reactant: O[C:2](/C=C/[OH:3])(CS)[NH2:1]
product: O/[C:2](=C\C=[O:3])CS.[NH3:1]
bonds: broken N1–C2, O3–H4; formed N1–H4
reaction energy: -0.10 eV

* * *

reactant: C=NC1=C[CH2:1][C:2]1=C
product: C=NC(C=[CH2:1])=[C:2]=C
bonds: broken C1–C2
reaction energy: 0.25 eV

reactant: C=C1C[CH:2]=C1N=[CH2:1]
product: C=C1C[CH2:2][C-]1[N+]#[CH:1]
bonds: broken C1–H3; formed C2–H3
reaction energy: 0.99 eV

reactant: C1=[C:2](N=[CH2:1])[C:3](=[CH2:4])C1
product: C(C[C:3]#[CH:4])=[C:2]=N[CH3:1]
bonds: broken C2–C3, C4–H5; formed C1–H5
reaction energy: 0.63 eV

reactant: C1[CH:2]=C(N=[CH2:1])[C:3]1=[CH2:4]
product: C1[C@H:2]2C3=N[CH2:1][CH2:4][C@@:3]132
bonds: formed C1–C4, C2–C3
reaction energy: 1.45 eV

reactant: C=C1C(N=[CH2:1])=C[CH2:2]1
product: C=C1/C(=N\[CH3:1])C=[CH:2]1
bonds: broken C2–H3; formed C1–H3
reaction energy: -0.05 eV

reactant: C=NC1=C[CH2:1]C1=[CH2:2]
product: C=NC1=C([CH3:2])[CH:1]=C1
bonds: broken C1–H3; formed C2–H3
reaction energy: 1.20 eV

* * *

reactant: C[C@:1]1(CO)[CH2:2][CH2:3][C@H:4]1N
product: C[C:1](CO)=[CH2:2].N[CH:4]=[CH2:3]
bonds: broken C1–C4, C2–C3
reaction energy: 0.91 eV

reactant: C[C@]1(CO)C[CH2:1][C@H:2]1[NH2:3]
product: CC1(CO)C[CH:1]=[CH:2]1.[NH3:3]
bonds: broken C1–H4, C2–N3; formed N3–H4
reaction energy: 0.98 eV

reactant: C[C@@]1(CO)C[CH2:1][C@@H:2]1[NH2:3]
product: CC(CO)(C[CH3:1])[CH:2]=[NH:3]
bonds: broken C1–C2, N3–H4; formed C1–H4
reaction energy: -0.30 eV

reactant: C[C@@:1]1(CO)CC[C@@H:2]1[NH2:3]
product: C[CH:1](CO)CC[CH:2]=[NH:3]
bonds: broken C1–C2, N3–H4; formed C1–H4
reaction energy: -0.28 eV

reactant: C[C@:1]1([CH2:2][OH:3])CC[C@H]1N
product: C[C@@H:1]1CC[C@H]1N.[CH2:2]=[O:3]
bonds: broken C1–C2, O3–H4; formed C1–H4
reaction energy: 0.99 eV

* * *

reactant: C[B:1](O)[PH2:2].C[CH2:3]C(F)CN
product: C[B:1](O)[C@@H:3](C)[C@@H](F)CN.[PH3:2]
bonds: broken B1–P2, C3–H4; formed B1–C3, P2–H4
reaction energy: 0.16 eV

reactant: NCC(F)C[CH3:3].O[B:2](P)[CH3:1]
product: NCC(F)C[CH2:3][B:2](O)P.[CH4:1]
bonds: broken C1–B2, C3–H4; formed C1–H4, B2–C3
reaction energy: -0.02 eV

reactant: CB(O)[PH2:1].CC[CH:2](CN)[F:3]
product: CB(O)[PH:1][F:3].CC[CH2:2]CN
bonds: broken P1–H4, C2–F3; formed P1–F3, H4–C2
reaction energy: -0.53 eV